Isomers by computed energy, kcal/mol (gas phase, no zero-point energy; best shapes found; ±0.7 kcal/mol)

OC(F)C1=CSCC1  0
C=C/C(=C/S)C(O)F  19
C=C[C@@H](C=S)[C@@H](O)F  21
C=C[C@@H]1[C@H](F)O[C@H]1S  29

CC1=C(N)CCSB(S)C1  0
C=C(C)C1(N)CCSB1S  4
C=C/C(N)=C(/C)CB(S)S  12
C=C(C)/C(N)=C/CSBS  21

C/C(C#N)=C(\C)CC=S  0
C=C(CC=S)C(C)C#N  5
C=C(C)C(C)(C#N)C=S  6
C=C1C[C@@H](S)[C@]1(C)C#N  9

OC1=CC=NCC1  0
OC1CC=CC=N1  2
OC1C=CN=CC1  7
C=C/N=C\C=C\O  22

C=CCC[C@@H]1C[C@@](C)(F)O1  0
C=CCCC(O)/C=C(/C)F  3
C=CCC[C@@H]1[CH-][C@@](C)(F)[OH+]1  85

CCSC(SC(=N)Cl)C(F)=S  0
CCS/C(SC(=N)Cl)=C(\F)S  7
CCS/C=C(/F)SNC(=S)Cl  10

C=C(C)NCSC(=O)CC  0
C/C=C1/OC(C)(C)NCS1  5
C=NC(C)(C)OC(=S)CC  11
C=NC(C)(C)O/C(S)=C/C  26

CC[Si@@H]1C[C@H](CN)O[C@@H](C)O1  0
C=CO[C@@H](CN)C[Si@H](O)CC  13
C=CO[Si@H](CC)C[C@@H](O)CN  15
CCOC(CN)C[Si](=O)CC  26

O=CNC(=S)Cl  0
C=NSC(=O)Cl  14
ClC12OCN1S2  56

C=C1CSCB(C)C1=C  0
C=C1CSCC(=C)B1C  1
C=C(C)B(C)C(=C)C=S  15
C=C=CSCC(=C)BC  43